Partners for CC(=N)CCO: lowest computed barriers found (gas phase, no zero-point energy; reactants and products apart; closed-shell steps only; ±0.03 eV)

| partner | products | barrier (eV) | reaction energy (eV) |
|---|---|---|---|
| nitrone | CN1CNC(C)(CCO)O1 | 0.62 | -0.94 |
| hydroxyborane | CC(CCO)NBO | 0.69 | -2.13 |
| cyclopentadiene | C[C@@]1(CCO)N[C@H]2C=C[C@@H]1C2 | 1.19 | -0.37 |
| isoprene | C=CC(C)(C)NC(=C)CCO | 1.99 | -0.20 |
| hydrazine | CC(=N)NN.CCO | 3.57 | -0.27 |